[1,3] hydrogen shift, calculated (gas phase, electronic energies; closed-shell steps only; machine-learned potential, ±0.6 kcal/mol)

barrier, reaction energy in kcal/mol
CC1PCC(=C=C=O)N=C1O | CC1PCC(=C=C=O)NC1=O | 31 | -13
C/C=C(/S)NCF | C/C=C(/[S-])[NH2+]CF | 36 | 25
NCCC(=S)NO | NCC/C(S)=N\O | 37 | 10
C/C=C(/S)NCF | CCC(=S)NCF | 43 | -14
O=C(CC1CC1)NO | O/N=C(/O)CC1CC1 | 46 | 5
O=C(Cc1ccccc1)NO | O/N=C(/O)Cc1ccccc1 | 46 | 7
O=C(Cc1ccco1)NO | O/N=C(/O)Cc1ccco1 | 47 | 7
O=C(Cc1cccs1)NO | O/N=C(/O)Cc1cccs1 | 47 | 7
COC(=O)CC(=O)NO | COC(=O)C/C(O)=N\O | 49 | 8
C[C@H]1S[C@H]2CO[C@@H](O)C1=N2 | C[C@H]1S[C@H]2COC(O)=C1N2 | 51 | -18
C=C1CC(=C=S)NCO1 | C=C1C=C(C=S)NCO1 | 55 | -21
O=C(O)/C=[O+]\CS | OC(O)=C=[O+]CS | 58 | 33
C#CC(N)(Cl)NC(=C)CC | C#CC(N)(Cl)/N=C(/C)CC | 63 | -2
NCC1OCCC1=S | NCC1=C(S)CCO1 | 64 | 0
C=C(NC)C(CC)OC | CCC(OC)/C(C)=N\C | 65 | 1
CS(=O)(=O)CC(=O)NO | C=S(=O)(O)CC(=O)NO | 65 | 47
COCCC(=O)NO | COC/C=C(/O)NO | 67 | 26
N=C/C(O)=C\N | N=CC(=O)CN | 67 | -2
N=NCCO | N/N=C\CO | 67 | -4
C=C(N)C(=O)OC=N | CC(=N)C(=O)OC=N | 70 | 0
CCC(Br)C(=O)SC | CC/C(Br)=C(\O)SC | 70 | 20
C=CC(F)C(=N)CO | C=CC(F)/C(N)=C\O | 71 | 5
CC=C=C(C)N(C)NCC | C=C(/[C-]=C/C)[NH+](C)NCC | 71 | 53
C[SiH2]C1=NCC(C)C1=O | C[SiH2]C1=NCC(C)=C1O | 77 | 6
C=C(C)[C@H](CC)[C@@](C)(N)CC | C=C(C)[C@H](CC)[C@@](C)([NH3+])[CH-]C | 78 | 77